Calculated relative energies of isomers, kcal/mol (gas phase, no zero-point energy; best shapes found)

C=C(C)CC(=O)COC  0.0
CC/C=C\C(=O)COC  1.7 ± 0.4
COCC(=O)CC1CC1  8.8 ± 0.4
CO/C=C(/O)CC1CC1  19.9 ± 0.4
[CH]OCC(O)CC1CC1  63.3 ± 0.4

C=CN(C=O)CN  0.0
C=C(C=O)NCN  7.9 ± 0.5
C/C(C=O)=N\CN  9.0 ± 0.5
C=C(CO)/N=C/N  9.5 ± 0.5
C=C1C(O)N1CN  43.7 ± 0.5
NC/N=C1\CC1O  44.3 ± 0.5

O=C(F)CCB(O)O  0.0
C=C(CF)OB(O)O  2.1 ± 0.6
O=C(CF)CB(O)O  11.8 ± 0.6
OB(O)/C=C(\O)CF  16.1 ± 0.6
OB(O)C/C(O)=C\F  28.8 ± 0.6
OB1CC(O)(CF)O1  31.9 ± 0.6

CCCB(F)C=N  0.0
FCNB1CCC1  17.1 ± 0.5
CC[C@@H]1BN[C@@H]1F  20.9 ± 0.5
CCCB1NC1F  35.7 ± 0.5
CCCBC(=N)F  41.9 ± 0.5
CC/C=[B-]1/[NH2+]C1F  69.5 ± 0.5
CCC/B=[NH+]\[CH-]F  86.0 ± 2.1

CC[SiH2]/N=C(/N)C[SiH2]O  0.0
CC[SiH2]NC(=N)C(O)[SiH3]  46.1 ± 0.6
CC[SiH2]/N=C(/N)C(O)[SiH3]  47.0 ± 0.6

C/C=C1\C(=N)C=CCC1C  0.0
C=CC1=C(N)C=CCC1C  1.7 ± 0.7
C=CC1=CCC(C)C=C1N  4.8 ± 0.7
C=CC1=C(C)CCC=C1N  5.0 ± 0.7
CC1CC=CC(=N)C12CC2  5.4 ± 0.7
C=C[C@@H]1C(N)=CC=C[C@@H]1C  5.5 ± 0.7
C[C@@H]1C[C@H]2C=C(N)C1=CC2  47.7 ± 0.7